Calculated reaction energies (electronic energies, gas phase; products apart, ions in contact; closed-shell steps only; machine-learned potential)

{
 "reactant": "[BH3-]OC(/C=C/[Si](C)(C)C)=[O+]\\C",
 "reactions_ev": [
  {
   "product": "BOC(/C=C/[Si](C)(C)C)OC",
   "reaction_energy": -0.8,
   "error": 0.03,
   "type": "[1,3] hydrogen shift"
  },
  {
   "product": "C.[BH3-]O/C(C=C=[Si](C)C)=[O+]\\C",
   "reaction_energy": 2.55,
   "error": 0.04,
   "type": "loss of methane"
  }
 ]
}

{
 "reactant": "C=CCN1CC1c1ccccc1",
 "reactions_ev": [
  {
   "product": "C=CC.c1ccc(C2=NC2)cc1",
   "reaction_energy": 0.86,
   "error": 0.04,
   "type": "loss of propene"
  },
  {
   "product": "C=C/C=N/C(C)c1ccccc1",
   "reaction_energy": -0.9,
   "error": 0.04
  }
 ]
}

{
 "reactant": "FN1CC1C(F)(F)F",
 "reactions_ev": [
  {
   "product": "C=[N+]=CC(F)(F)F.[F-]",
   "reaction_energy": 0.82,
   "error": 0.02,
   "type": "loss of fluoride"
  },
  {
   "product": "F.FC(F)(F)C1C=N1",
   "reaction_energy": -0.98,
   "error": 0.02,
   "type": "loss of hydrogen fluoride"
  },
  {
   "product": "F.FC(F)(F)C1=NC1",
   "reaction_energy": -0.74,
   "error": 0.02,
   "type": "loss of hydrogen fluoride"
  },
  {
   "product": "C/C(=N/F)C(F)(F)F",
   "reaction_energy": -0.77,
   "error": 0.02
  },
  {
   "product": "FC1CN(F)C1(F)F",
   "reaction_energy": 0.36,
   "error": 0.02
  },
  {
   "product": "FC1CN1C(F)(F)F",
   "reaction_energy": -1.87,
   "error": 0.02
  }
 ]
}

{
 "reactant": "C#C[C@@](C)(Cl)[C@@H]1CNN1CBr",
 "reactions_ev": [
  {
   "product": "C#CC(C)(Cl)/C=N/CBr.C=N",
   "reaction_energy": -0.01,
   "error": 0.03,
   "type": "retro-[2+2] cycloaddition"
  },
  {
   "product": "C#CC(=C)C1CNN1CBr.Cl",
   "reaction_energy": 0.75,
   "error": 0.03,
   "type": "loss of hydrogen chloride"
  },
  {
   "product": "C#C[C@@](C)(Cl)[C@H](CN)/N=C/Br",
   "reaction_energy": -1.08,
   "error": 0.03
  },
  {
   "product": "C#CC(C)(Cl)C1[CH-]N[NH+]1CBr",
   "reaction_energy": 3.37,
   "error": 0.03,
   "type": "hydrogen shift"
  }
 ]
}

{
 "reactant": "C#CC(C)(NC)C(O)=S",
 "reactions_ev": [
  {
   "product": "C#CC(C)(NC)C(=O)S",
   "reaction_energy": -0.17,
   "error": 0.03,
   "type": "[1,3] hydrogen shift"
  },
  {
   "product": "C=C=C(C)NC.O=C=S",
   "reaction_energy": -0.7,
   "error": 0.03
  }
 ]
}

{
 "reactant": "C=NC(C)(N)BC",
 "reactions_ev": [
  {
   "product": "CB1N(C)C1(C)N",
   "reaction_energy": -0.68,
   "error": 0.02
  },
  {
   "product": "C=NC(=[NH2+])C[BH2-]C",
   "reaction_energy": 0.59,
   "error": 0.02
  },
  {
   "product": "C=N/C(C)=[NH+]/[BH2-]C",
   "reaction_energy": -0.25,
   "error": 0.02
  }
 ]
}

{
 "reactant": "C=C(C)C(N)/C(S)=C/F",
 "reactions_ev": [
  {
   "product": "C[C@@H]1C[C@@H](F)C(=S)[C@@H]1N",
   "reaction_energy": -0.82,
   "error": 0.03
  },
  {
   "product": "C[C@@H]1C[C@@H](F)C(=S)[C@H]1N",
   "reaction_energy": -0.87,
   "error": 0.03
  }
 ]
}

{
 "reactant": "Cc1ccc(N2C[C@@H]2[C@H]2CO2)cc1",
 "reactions_ev": [
  {
   "product": "Cc1ccc(N2CC2CC=O)cc1",
   "reaction_energy": -0.95,
   "error": 0.04
  },
  {
   "product": "C=C(/N=C1/C=CC(C)=CC1)C1CO1",
   "reaction_energy": 0.36,
   "error": 0.04
  },
  {
   "product": "CC1=CC/C(=N/C/C=C2\\CO2)C=C1",
   "reaction_energy": 1.03,
   "error": 0.04
  }
 ]
}

{
 "reactant": "NC(=O)N1CC1",
 "reactions_ev": [
  {
   "product": "N=C([O-])[NH+]1CC1",
   "reaction_energy": 1.08,
   "error": 0.02,
   "type": "[1,3] hydrogen shift"
  },
  {
   "product": "NC1=NCCO1",
   "reaction_energy": -0.43,
   "error": 0.02,
   "type": "[1,3] shift of a group"
  },
  {
   "product": "N=C(O)N1CC1",
   "reaction_energy": 0.73,
   "error": 0.02,
   "type": "[1,3] hydrogen shift"
  },
  {
   "product": "NCCN=C=O",
   "reaction_energy": -0.44,
   "error": 0.02
  }
 ]
}

{
 "reactant": "CCC1CN1Cc1ccccc1",
 "reactions_ev": [
  {
   "product": "C=C1C=CC=CC1.CCC1=NC1",
   "reaction_energy": 2.34,
   "error": 0.04
  },
  {
   "product": "CCCC/N=C\\c1ccccc1",
   "reaction_energy": -0.54,
   "error": 0.04
  },
  {
   "product": "C/C=C\\CNCc1ccccc1",
   "reaction_energy": -0.26,
   "error": 0.04
  }
 ]
}

{
 "reactant": "c1ccc(ON2CC2)cc1",
 "reactions_ev": [
  {
   "product": "C1=NC1.O=C1C=CC=CC1",
   "reaction_energy": 0.49,
   "error": 0.03
  },
  {
   "product": "C=NCC1C=CC=CC1=O",
   "reaction_energy": -1.3,
   "error": 0.03
  },
  {
   "product": "C/C=N/Oc1ccccc1",
   "reaction_energy": -1.07,
   "error": 0.03
  },
  {
   "product": "C=[N+]=C.[O-]c1ccccc1",
   "reaction_energy": 0.76,
   "error": 0.09
  },
  {
   "product": "C=CNOc1ccccc1",
   "reaction_energy": -0.48,
   "error": 0.03
  },
  {
   "product": "C1=CC=CCC=1ON1CC1",
   "reaction_energy": 3.25,
   "error": 0.03
  }
 ]
}

{
 "reactant": "C#CCN1CC1",
 "reactions_ev": [
  {
   "product": "C1=NC1.C=C=C",
   "reaction_energy": 1.07,
   "error": 0.02
  },
  {
   "product": "[C-]1=C[N+]2(C1)CC2",
   "reaction_energy": 2.49,
   "error": 0.03,
   "type": "ring closure (ring of 4)"
  },
  {
   "product": "C=C=CCN=C",
   "reaction_energy": -0.7,
   "error": 0.02
  },
  {
   "product": "C1=C2CN2CC1",
   "reaction_energy": -0.09,
   "error": 0.02
  },
  {
   "product": "C#C/C=N\\CC",
   "reaction_energy": -0.83,
   "error": 0.02
  },
  {
   "product": "C=C1CN2CC12",
   "reaction_energy": -0.46,
   "error": 0.02
  }
 ]
}